Easiest reactions found, calculated (gas phase, no zero-point energy; reactants and products apart; ±2 kJ/mol)

Reactions of NN.O=C(Cl)CCCl
1. Cl.NNC(=O)CCCl; activation energy 28 kJ/mol   ΔE -71 kJ/mol
2. NNC(O)(Cl)CCCl; activation energy 131 kJ/mol   ΔE -50 kJ/mol  (addition)